Lowest calculated barriers found (gas phase, electronic energies; products apart; closed-shell steps only; machine-learned potential)

**C=C/C=C(\N)C(=O)c1ccc(C)cc1**
* C/C=C\C(=N)C(=O)c1ccc(C)cc1, barrier 1.47 ± 0.04 eV; ΔE 0.26 ± 0.04 eV

**C[C@H](O)[O+]1[BH2-][C@H]1CCF**
* C/C=[O+]/[BH2-]C(O)CCF, barrier 1.43 ± 0.03 eV; ΔE -0.13 ± 0.03 eV
* CC(O)[OH+][BH2-]/C=C/CF, barrier 2.00 ± 0.03 eV; ΔE -0.01 ± 0.03 eV
* CC=O.FCCC1[BH2-][OH+]1, barrier 2.24 ± 0.03 eV; ΔE 0.72 ± 0.03 eV
* C=CO.FCCC1[BH2-][OH+]1, barrier 2.78 ± 0.03 eV; ΔE 1.12 ± 0.03 eV
* C=C[C@@H]1[BH2-][O+]1[C@H](C)O.F, barrier 3.00 ± 0.03 eV; ΔE 0.66 ± 0.03 eV

**CC(C)C1NCC1(C)C**
* C=C(C)CNCC(C)C, barrier 2.69 ± 0.09 eV; ΔE 0.06 ± 0.03 eV
* CC(C)C(=N)C(C)(C)C, barrier 3.28 ± 0.09 eV; ΔE -0.61 ± 0.03 eV

**C=C/C=C(/C(=O)S(C)(=O)=O)C1CO1**
* CS(=O)(=O)C(=O)C1=CCOCC=C1, barrier 1.34 ± 0.04 eV; ΔE -0.81 ± 0.04 eV
* C=C/C=C(/C(=O)S(=C)(=O)O)C1CO1, barrier 2.91 ± 0.04 eV; ΔE 1.99 ± 0.04 eV

**C=C(C)O[BH2-][N+]12NC1CS2**
* C=C(C)OBNSCC=N, barrier 1.45 ± 0.09 eV; ΔE -3.39 ± 0.03 eV
* C=C(C)O[BH2-]/N=[S+]/CC=N, barrier 1.49 ± 0.09 eV; ΔE -0.35 ± 0.03 eV